Calculated relative energies of isomers, kcal/mol (gas phase, no zero-point energy; best shapes found; ±0.5 kcal/mol)

C=CCC(N)C=O < C=CCOCC=N < C=CCO/C=C/N
0, 18, 19